Lowest calculated barriers found (electronic energies, gas phase; reactants and products apart; closed-shell steps only)

N#CC#CC1COC1
  C=C(C#CC#N)CO   activation energy 3.39 ± 0.02 eV, reaction energy -0.55 ± 0.02 eV
BrCN=C1CC1.CO[SiH2]CCl
  CO[SiH](CCl)N(CBr)C1CC1   activation energy 1.27 ± 0.03 eV, reaction energy -2.52 ± 0.03 eV
CON(C)P(C)C
  CN=P(C)(C)OC   activation energy 2.08 ± 0.09 eV, reaction energy -2.09 ± 0.02 eV
  CN(CO)P(C)C   activation energy 3.51 ± 0.09 eV, reaction energy -1.70 ± 0.02 eV
CC(C)(O)C(N)CS
  CC(C)(O)C([NH3+])[CH-]S   activation energy 2.76 ± 0.02 eV, reaction energy 2.23 ± 0.03 eV
  CC(C)(O)CC(N)S   activation energy 3.60 ± 0.03 eV, reaction energy -0.11 ± 0.02 eV
  C=S.CC(C)(O)CN   activation energy 3.62 ± 0.02 eV, reaction energy 1.19 ± 0.02 eV
  C.CC(=O)C(N)CS   activation energy 3.76 ± 0.02 eV, reaction energy 0.38 ± 0.02 eV
  CC(C)=O.NCCS   activation energy 3.89 ± 0.03 eV, reaction energy 0.57 ± 0.02 eV
C[C@H]1C[C@]12CN[C@H](C)C2
  C=CC[C@]1(CN)C[C@@H]1C   activation energy 3.04 ± 0.03 eV, reaction energy 0.54 ± 0.03 eV
  C[C@H]1C[C@@]12[CH-][C@@H](C)[NH2+]C2   activation energy 3.22 ± 0.03 eV, reaction energy 2.95 ± 0.03 eV
  C/C=N\C[C@@]1(C)C[C@@H]1C   activation energy 4.17 ± 0.09 eV, reaction energy 0.47 ± 0.03 eV
CN=C=C=NC.N#CN=C=CN
  C/N=C1C(=C/N)/N(C#N)C/1=N\C   activation energy 0.14 ± 0.04 eV, reaction energy -3.02 ± 0.04 eV